Addition: 10 computed examples (gas phase, no zero-point energy; relative to separate molecules; closed-shell steps only; ±0.8 kcal/mol)

barrier in kcal/mol
- C#C/C=C(\C)O.CN1C(=O)C1=S → CC(=[OH+])C=C=CC1([S-])C(=O)N1C: 18
- CCOC1=NC1.Nc1[nH]ncc1O → CCO[C@@]1([C@@]2(N)NN=CC2=O)CN1: 21
- C=CC/N=C\C.O=C(O)/C=C/S → C/C=N\C[C@@H](C)[C@H](C=S)C(=O)O: 22
- C=C1C[Si]1(F)P.CC1=COSC1 → CC1=CSO[C@@H]1C[C@@H]1C[Si@@]1(F)P: 31
- C=NC[SiH2]N.O=C1C=C(Cl)C1 → N[SiH2]/C=N/CC1(Cl)CC(=O)C1: 32
- C=CNC1=NC1.OC/C=C\Br → C=CN[C@@H]1CN1[C@H](Br)/C=C\O: 38
- C=C(F)CCF.C=C=CCN=N → C#C[C@@H](CN=N)C[C@H](F)CCF: 43
- CC(=O)C(Cl)Br.[SiH3]C1=CCO1 → C[C@@H](O[C@@]1([SiH3])C=CO1)[C@@H](Cl)Br: 45
- C=C1CC(=C)C1.NCCN=C=O → C=C1C=C(CO/C=N/CCN)C1: 60
- C=CNCF.CN([SiH2-])C=[NH2+] → [NH2+]=CN([SiH2-])CCCNCF: 86